Computed reactions and barriers (gas phase, electronic energies; products apart; closed-shell steps only; from a machine-learned potential, ±0.6 kcal/mol)

reactant: C[C@@H](SCBr)[CH2:3][C@@H:1](C)[OH:2]
product: CC(SCBr)/[CH:3]=[CH:1]/C.[OH2:2]
bonds: broken C1–O2, C3–H4; formed O2–H4
barrier: 70.9 kcal/mol
reaction energy: +10.6 kcal/mol

reactant: C[C@H](C[C@@H:2]([CH3:1])[OH:3])SCBr
product: CC(C[CH:2]=[CH2:1])SCBr.[OH2:3]
bonds: broken C1–H4, C2–O3; formed O3–H4
barrier: 72.5 kcal/mol
reaction energy: +15.7 kcal/mol

reactant: C[C@H](C[C@@H:2]([CH3:1])[OH:3])SCBr
product: CC(C[CH:2]=[O:3])SCBr.[CH4:1]
bonds: broken C1–C2, O3–H4; formed C1–H4
barrier: 94.1 kcal/mol
reaction energy: +11.9 kcal/mol

reactant: C[C@@H](SCBr)[CH2:3][C@@H:1](C)[OH:2]
product: CC(SCBr)[CH3:3].C[CH:1]=[O:2]
bonds: broken C1–C3, O2–H4; formed C3–H4
barrier: 95.5 kcal/mol
reaction energy: +13.1 kcal/mol

reactant: C[C@@H:1]([OH:2])[CH2:3][C@@H:4](C)SCBr
product: C[C@@H:1]([CH2:3][OH:2])[C@@H:4](C)SCBr
bonds: broken C1–O2, C3–C4; formed C1–C4, O2–C3
barrier: 108.0 kcal/mol
reaction energy: +3.9 kcal/mol